Calculated barriers (gas phase, no zero-point energy; relative to separate molecules; closed-shell steps only; from a machine-learned potential)

reaction, barrier (kJ/mol)
S=C=C(Cl)C1CP1 -> S=C1PCC=C1Cl | 98 ± 2
S=C=C(Cl)C1CP1 -> S=C[C@]1(Cl)[C@@H]2CP21 | 106 ± 9
S=C=C(Cl)C1CP1 -> P=C/C=C(/Cl)C=S | 170 ± 9
CCC1=C(C(C)C)NS1 -> CCC(=S)C(=N)C(C)C | 105 ± 9
CCC1=C(C(C)C)NS1 -> C/C=C/C(=[NH+]\[S-])C(C)C | 271 ± 3
CCC1=C(C(C)C)NS1 -> CCC(=S)C(N)=C(C)C | 281 ± 3
CCC[C@H]1[C@@H](C)[C@@]1(C)F -> C=CC(C)(F)CCCC | 305 ± 9
NN1NN1 -> [NH-]/[NH+]=N/N | 86 ± 8
NN1NN1 -> [NH-]/[NH+]=N\N | 127 ± 9
CSc1coso[nH]1.O=NC1=NOC1 -> CS[C@]12NOSO[C@H]1N1OCC1=NO2 | 76 ± 9
CSc1coso[nH]1.O=NC1=NOC1 -> CSC1=NOSOC1ONC1=NOC1 | 91 ± 9
CSc1coso[nH]1.O=NC1=NOC1 -> c1oso[nH]c1SCO/N=C1/CON1 | 183 ± 9
C=C(C)OC(CC)(CO)CBr -> CC(C)=O.CC/C(=C/O)CBr | 164 ± 3
C=C(C)OC(CC)(CO)CBr -> CC(C)=O.CC/C(=C/Br)CO | 165 ± 3
C=C(C)OC(CC)(CO)CBr -> C/C=C(/CO)CBr.CC(C)=O | 175 ± 3
C=C(C)OC(CC)(CO)CBr -> CCC1(CBr)COC(C)(C)O1 | 206 ± 3
C=C(C)OC(CC)(CO)CBr -> CCC(CO)(CBr)CC(C)=O | 291 ± 9
C=C(C)OC(CC)(CO)CBr -> CC[C@]1(CBr)COC[C@H](C)O1 | 308 ± 3
C=C(C)OC(CC)(CO)CBr -> C=C=C.CCC(O)(CO)CBr | 322 ± 3
C=C(C)OC(CC)(CO)CBr -> C=C(C)OC(CC)CBr.C=O | 377 ± 3